Computed barriers and reaction energies (gas phase, no zero-point energy; from a machine-learned potential)

reactant: CN(c1cnsn1)[C:1](O[PH2:3])=[O:2]
product: CN(c1cnsn1)[C:1]1([OH:2])O[PH:3]1
bonds: broken P3–H4; formed C1–P3, O2–H4
barrier: 215 ± 3 kJ/mol
reaction energy: 144 ± 3 kJ/mol

reactant: CN(C(=O)O[PH2:1])[c:2]1cnsn1
product: CN(C(=O)O[PH-:1])[CH:2]1C=N[S+]=N1
bonds: broken P1–H3; formed C2–H3
barrier: 278 ± 9 kJ/mol
reaction energy: 247 ± 9 kJ/mol

reactant: CN(c1cnsn1)[C:1](=[O:2])[O:3][PH2:4]
product: CN(c1cnsn1)/[C:1]([OH:2])=[PH+:4]\[O-:3]
bonds: broken C1–O3, P4–H5; formed C1–P4, O2–H5
barrier: 337 ± 3 kJ/mol
reaction energy: 128 ± 3 kJ/mol

reactant: O=C(OP)[N:2](c1cns[n:3]1)[CH3:1]
product: O=C(OP)/[N:2]=c1\cns[n:3]1[CH3:1]
bonds: broken C1–N2; formed C1–N3
barrier: 355 ± 3 kJ/mol
reaction energy: 78 ± 3 kJ/mol


reactant: CCC(=O)O[P+](O)(OC(C)=[O:2])[OH:1]
product: CCC(=O)OP(O)(/[O+]=C(/C)[OH:2])=[O:1]
bonds: broken O1–H3; formed H3–O2
barrier: 25 ± 4 kJ/mol
reaction energy: 20 ± 4 kJ/mol